Reactions found by calculation (electronic energies, gas phase; products apart; closed-shell steps only)

reactant: O=C[C@H]1CCC[C@@H:1]([O:2][N+:3](=O)[O-:4])C1
product: O=CC1CCC[C:1](=[O:2])C1.O=[N:3][OH:4]
bonds: broken C1–H5, O2–N3; formed O4–H5
barrier: 46 ± 1 kcal/mol
reaction energy: -21 ± 1 kcal/mol

reactant: O=C[C@H:1]1CCC[C@@H](O[N+](=O)[O-:2])C1
product: O=[N+](OC1CCC/[C:1](=C/[O-])C1)[OH:2]
bonds: broken C1–H3; formed O2–H3
barrier: 98 ± 2 kcal/mol
reaction energy: 50 ± 2 kcal/mol

reactant: [O-][N+]([NH:1][C@H]1CCC[C@@H](C2CC2)C1)=[O:2]
product: [O-]/[N+](=[N:1]\[C@H]1CCC[C@@H](C2CC2)C1)[OH:2]
bonds: broken N1–H3; formed O2–H3
barrier: 41 ± 1 kcal/mol
reaction energy: 10 ± 1 kcal/mol

reactant: C[C@@H]1CCC[C@@H:1](P(C)(C)=[O:2])C1
product: CC1CCC[C:1](=P(C)(C)[OH:2])C1
bonds: broken C1–H3; formed O2–H3
barrier: 65 ± 1 kcal/mol
reaction energy: 40 ± 1 kcal/mol

reactant: C[C@H]1CCC[C@H]([P:2](C)(C)=[O:3])[CH2:1]1
product: CC1CCCC2[CH:1]1[P:2]2(C)(C)[OH:3]
bonds: broken C1–H4; formed C1–P2, O3–H4
barrier: 72 ± 1 kcal/mol
reaction energy: 66 ± 1 kcal/mol

reactant: C[C@H]1C[C@H:2](P(C)(C)=[O:4])[CH2:1][CH2:3]C1
product: CC(C[CH:2]=P(C)(C)[OH:4])C[CH:3]=[CH2:1]
bonds: broken C1–C2, C3–H5; formed O4–H5
barrier: 89 ± 1 kcal/mol
reaction energy: 60 ± 1 kcal/mol

reactant: C[C@H]1CCC[C@H]([P:1](=O)([CH3:2])[CH3:3])C1
product: C[C@H]1CCC[C@H]([P+:1]([O-])=[CH2:2])C1.[CH4:3]
bonds: broken P1–C3, C2–H4; formed C3–H4
barrier: 101 ± 1 kcal/mol
reaction energy: 43 ± 1 kcal/mol

reactant: C[C@H:1]1CCC[C@H]([P:2](C)(C)=[O:3])C1
product: C[C:1]12CCCC(C1)[PH:2](C)(C)[O:3]2
bonds: broken C1–H4; formed C1–O3, P2–H4
barrier: 121 ± 1 kcal/mol
reaction energy: 44 ± 1 kcal/mol